Easiest calculated reactions found for CC(=O)NC1CO1, by partner (electronic energies, gas phase; relative to separate molecules; closed-shell steps only; from a machine-learned potential, ±0.8 kcal/mol)

| partner | products | barrier (kcal/mol) | reaction energy (kcal/mol) |
|---|---|---|---|
| hydrogen chloride | CC(=O)NC(Cl)CO | 11 | -32 |
| formonitrile oxide | CC(=O)/N=C/CO/C=N\O | 18 | -30 |
| hydrazine | CC(=O)NC(CO)NN | 34 | -38 |
| dimethylamine | CN(C)[C@](C)(O)N[C@H]1CO1 | 35 | 0 |
| 1,3-butadiene | C[C@]1(N[C@@H]2CO2)CC=CCO1 | 38 | -8 |
| methyl vinyl ether | CO[C@H](C)O/C(C)=N\[C@H]1CO1 | 38 | -3 |
| hydrogen cyanide | C/C(=N/C1CO1)OC=N | 48 | 9 |
| cyclopentadiene | O=C(C[C@H]1C=CCC1)N[C@H]1CO1 | 51 | -19 |
| isoprene | C=C[C@H](C)COC(=C)N[C@H]1CO1 | 52 | 15 |
| trimethylphosphine | CP(C)C[C@](C)(O)N[C@@H]1CO1 | 76 | 4 |